Lowest calculated barriers found (electronic energies, gas phase; products apart; closed-shell steps only; from a machine-learned potential)

Reactions of CC(C)(C)CC(O)COP(=O)(O)O

| product | barrier (kJ/mol) | reaction energy (kJ/mol) |
|---|---|---|
| CC(C)(C)CC1COP(O)(O)(O)O1 | 110 ± 4 | 33 ± 4 |
| CC(C)(C)CC1(O)COP1(O)(O)O | 308 ± 4 | 170 ± 4 |

* * *

Reactions of N#CCC(O)CC(=O)OO

| product | barrier (kJ/mol) | reaction energy (kJ/mol) |
|---|---|---|
| C=C(O)OO.N#CCC=O | 214 ± 3 | 198 ± 3 |
| C=C=N.O=CCC(=O)OO | 237 ± 3 | 189 ± 3 |
| N#CC[C@H]1C[C@](O)(OO)O1 | 246 ± 3 | 97 ± 3 |
| C=C=N.O=C(/C=C/O)OO | 283 ± 3 | 195 ± 3 |
| N#C/C=C\CC(=O)OO.O | 285 ± 3 | 66 ± 3 |
| OO[C@]1(O)C[C@H](O)C=C=N1 | 337 ± 3 | 267 ± 3 |
| CC#N.O=CCC(=O)OO | 396 ± 3 | 72 ± 3 |
| CC(=O)OO.N#CCC=O | 406 ± 3 | 76 ± 3 |

* * *

Reactions of O=[N+]([O-])OCC(O)Cc1ccccc1

| product | barrier (kJ/mol) | reaction energy (kJ/mol) |
|---|---|---|
| O=CC(O)Cc1ccccc1.O=NO | 191 ± 4 | -76 ± 4 |

* * *

Reactions of NC(=O)CC(O)CC(=O)OO

| product | barrier (kJ/mol) | reaction energy (kJ/mol) |
|---|---|---|
| C=C(O)OO.NC(=O)CC=O | 208 ± 3 | 191 ± 3 |
| N/C(O)=C\C(O)CC(=O)OO | 274 ± 3 | 102 ± 3 |
| NC(=O)/C=C/CC(=O)OO.O | 295 ± 3 | 73 ± 3 |
| CC(O)CC(=O)OO.N=C=O | 376 ± 3 | 75 ± 3 |
| CC(=O)OO.NC(=O)CC=O | 387 ± 3 | 69 ± 3 |
| CC(N)=O.O=CCC(=O)OO | 405 ± 3 | 86 ± 3 |

* * *

Reactions of CC(O)CP(C)(C)=O

| product | barrier (kJ/mol) | reaction energy (kJ/mol) |
|---|---|---|
| CC1CP(C)(C)(O)O1 | 136 ± 2 | 92 ± 2 |
| C=P(C)(C)O.CC=O | 200 ± 2 | 222 ± 2 |
| CC(O)C=P(C)(C)O | 252 ± 2 | 163 ± 2 |
| C=P(C)(O)CC(C)O | 263 ± 2 | 167 ± 2 |
| C/C=C/P(C)(C)=O.O | 290 ± 2 | 70 ± 2 |
| C/C=C\P(C)(C)=O.O | 292 ± 2 | 78 ± 2 |
| CP1(C)(O)CC(O)C1 | 294 ± 2 | 212 ± 2 |
| C=CCP(C)(C)=O.O | 310 ± 2 | 79 ± 2 |
| C=P(C)(C)OC(C)O | 372 ± 2 | 168 ± 2 |
| C.CP(C)(=O)CC=O | 391 ± 2 | 66 ± 2 |

* * *

Reactions of CS(=O)(=O)OCC(O)CCl

| product | barrier (kJ/mol) | reaction energy (kJ/mol) |
|---|---|---|
| CS1(=O)(O)OCC(CCl)O1 | 203 ± 3 | 175 ± 3 |
| C=C(O)CCl.CS(=O)(=O)O | 216 ± 3 | 54 ± 3 |
| C=C(O)COS(C)(=O)=O.Cl | 280 ± 3 | 70 ± 3 |
| C=S(=O)(O)OCC(O)CCl | 289 ± 3 | 210 ± 3 |
| CS(=O)(=O)OC/C=C/Cl.O | 316 ± 3 | 71 ± 3 |
| CCl.CS(=O)(=O)OCC=O | 387 ± 9 | 78 ± 3 |

* * *

Reactions of COP(=O)(CC(C)O)OC

| product | barrier (kJ/mol) | reaction energy (kJ/mol) |
|---|---|---|
| COP1(O)(OC)CC(C)O1 | 144 ± 3 | 83 ± 3 |
| C=P(O)(OC)OC.CC=O | 211 ± 3 | 246 ± 3 |
| C/C=C/P(=O)(OC)OC.O | 285 ± 3 | 70 ± 3 |
| COP(O)(=CC(C)O)OC | 298 ± 3 | 169 ± 3 |
| CC=O.COP(C)(=O)OC | 385 ± 3 | 67 ± 3 |
| C.COP(=O)(CC=O)OC | 405 ± 9 | 67 ± 3 |

* * *

Reactions of C#CCC(O)CC(=O)OO

| product | barrier (kJ/mol) | reaction energy (kJ/mol) |
|---|---|---|
| C=C=C.O=CCC(=O)OO | 198 ± 2 | 79 ± 2 |
| C=C=C.O=C(/C=C/O)OO | 236 ± 2 | 85 ± 2 |
| O=C1CC(O)C/C1=C/OO | 286 ± 2 | -59 ± 2 |
| OO[C@]1(O)C=C=C[C@H](O)C1 | 308 ± 2 | 136 ± 2 |
| C=C1CC(CC(=O)OO)O1 | 326 ± 2 | -29 ± 2 |
| C#CC.O=CCC(=O)OO | 400 ± 2 | 73 ± 2 |

* * *

Reactions of CC(C)(C)CC(O)CC(=O)N=[N+]=[N-]

| product | barrier (kJ/mol) | reaction energy (kJ/mol) |
|---|---|---|
| CC(C)(C)CC(O)CN=C=O.N#N | 111 ± 4 | -212 ± 4 |

* * *

Reactions of CC(=O)CC(O)CC(=O)N=[N+]=[N-]

| product | barrier (kJ/mol) | reaction energy (kJ/mol) |
|---|---|---|
| CC(=O)CC(O)Cc1nnno1 | 81 ± 4 | 56 ± 4 |
| CC(=O)CC(O)CN=C=O.N#N | 117 ± 4 | -220 ± 4 |
| CC(=O)CC(O)/C=C(/O)N=[N+]=[N-] | 306 ± 4 | 93 ± 4 |
| CC(=O)CC=O.CC(=O)N=[N+]=[N-] | 382 ± 4 | 73 ± 4 |

* * *

Reactions of COP(=O)(CC(O)CC#N)OC

| product | barrier (kJ/mol) | reaction energy (kJ/mol) |
|---|---|---|
| COP1(O)(OC)CC(CC#N)O1 | 173 ± 4 | 102 ± 4 |
| C=C=N.COP(=O)(CC=O)OC | 237 ± 4 | 191 ± 4 |
| COP1(O)(OC)CC1(O)CC#N | 336 ± 4 | 264 ± 4 |
| COP(=O)(OC)[C@H]1C(=N)C[C@@H]1O | 370 ± 4 | 104 ± 4 |
| CC#N.COP(=O)(CC=O)OC | 396 ± 4 | 74 ± 4 |
| COP(C)(=O)OC.N#CCC=O | 404 ± 4 | 86 ± 4 |

* * *

Reactions of CC(C)CC(O)CN[N+](=O)[O-]

| product | barrier (kJ/mol) | reaction energy (kJ/mol) |
|---|---|---|
| CC(C)CC(O)C/N=[N+](\[O-])O | 172 ± 3 | 30 ± 3 |
| CC(C)CC(O)C=N.O=NO | 231 ± 3 | 10 ± 3 |
| CC(C)CC1CN[N+]([O-])(O)O1 | 234 ± 3 | 185 ± 3 |
| C=C(O)CC(C)C.N=[N+]([O-])O | 279 ± 3 | 104 ± 3 |